Calculated reactions (electronic energies, gas phase; relative to separate molecules; closed-shell steps only; machine-learned potential)

reactant: CC(F)(F)C#N
product: C=C(F)C#N.F
barrier: 71 ± 1 kcal/mol

reactant: CC(F)(F)C#N
product: CC1(F)N=C1F
barrier: 80 ± 1 kcal/mol

reactant: CC(F)(F)C#N
product: C=C(F)F.[C-]#[NH+]
barrier: 91 ± 1 kcal/mol

reactant: CC(F)(F)C#N
product: C#N.C=C(F)F
barrier: 94 ± 1 kcal/mol

reactant: CC(F)(F)C#N
product: CC(F)=C=NF
barrier: 101 ± 1 kcal/mol

reactant: CC(F)(F)C#N
product: N#CC(F)CF
barrier: 108 ± 1 kcal/mol

reactant: CC(F)(F)C#N
product: N=C1CC1(F)F
barrier: 117 ± 1 kcal/mol

---

reactant: C=C(C)N(CC)NC=O
product: CC/N=C(\C)COC=N
barrier: 44 ± 1 kcal/mol

reactant: C=C(C)N(CC)NC=O
product: CC/N=C(/C)COC=N
barrier: 47 ± 1 kcal/mol

reactant: C=C(C)N(CC)NC=O
product: C=C.CC(C)=NNC=O
barrier: 52 ± 1 kcal/mol

reactant: C=C(C)N(CC)NC=O
product: CCN1CC1(C)OC=N
barrier: 68 ± 1 kcal/mol

reactant: C=C(C)N(CC)NC=O
product: C=C.C=C(C)NNC=O
barrier: 80 ± 1 kcal/mol

reactant: C=C(C)N(CC)NC=O
product: CCN1N=COCC1C
barrier: 84 ± 1 kcal/mol

---

reactant: C[SiH2]N(O)/C=C1\CC1O
product: C[SiH2]/[N+]([O-])=C/[C@H]1C[C@@H]1O
barrier: 22 ± 1 kcal/mol

reactant: C[SiH2]N(O)/C=C1\CC1O
product: C[SiH2]/[N+]([O-])=C/C(C)=C/O
barrier: 35 ± 1 kcal/mol

reactant: C[SiH2]N(O)/C=C1\CC1O
product: C[Si@H](O)N/C=C1\C[C@H]1O
barrier: 39 ± 2 kcal/mol

---

reactant: OCC=C=C=C(F)CBr
product: C#C/C=C(/F)CBr.C=O
barrier: 41 ± 1 kcal/mol

reactant: OCC=C=C=C(F)CBr
product: C=C(F)C#CC(Br)CO
barrier: 43 ± 1 kcal/mol

reactant: OCC=C=C=C(F)CBr
product: O/C=C/C#CC(F)CBr
barrier: 62 ± 1 kcal/mol

reactant: OCC=C=C=C(F)CBr
product: OCCC#C/C(F)=C/Br
barrier: 62 ± 1 kcal/mol

reactant: OCC=C=C=C(F)CBr
product: C=C=C=C(F)CBr.C=O
barrier: 67 ± 2 kcal/mol

reactant: OCC=C=C=C(F)CBr
product: C=C=C=C=C(F)CBr.O
barrier: 70 ± 1 kcal/mol

reactant: OCC=C=C=C(F)CBr
product: F[C@H](C#C[C@H]1CO1)CBr
barrier: 72 ± 1 kcal/mol

reactant: OCC=C=C=C(F)CBr
product: F/C(=C/C1=CCO1)CBr
barrier: 73 ± 1 kcal/mol

---

reactant: [SiH3]N1NC=NNC1=C=S
product: N=CN1N/C(=N\[SiH3])C1=S
barrier: 27 ± 1 kcal/mol

reactant: [SiH3]N1NC=NNC1=C=S
product: [SiH3]N1NC=NN=C1[C]S
barrier: 40 ± 1 kcal/mol

reactant: [SiH3]N1NC=NNC1=C=S
product: [SiH3]N1NC=NN=C1C=S
barrier: 58 ± 2 kcal/mol

---

reactant: C1=C2OCC2=NN1
product: C=C1N=[NH+]C=C1[O-]
barrier: 27 ± 1 kcal/mol

reactant: C1=C2OCC2=NN1
product: C1=NNC2=C1OC2
barrier: 47 ± 1 kcal/mol

reactant: C1=C2OCC2=NN1
product: C1OC2=C1N=NC2
barrier: 51 ± 1 kcal/mol

---

reactant: N[C@H]1OC(=O)[C@@H]1O
product: N/C=C/O.O=C=O
barrier: 15 ± 1 kcal/mol

reactant: N[C@H]1OC(=O)[C@@H]1O
product: NC=O.O=C=CO
barrier: 39 ± 1 kcal/mol

reactant: N[C@H]1OC(=O)[C@@H]1O
product: NC(=O)C(O)C=O
barrier: 57 ± 1 kcal/mol

---

reactant: C=C(N)C(=C)F.CC1=NCS1
product: CC12CC(N)=C(F)CN1CS2
barrier: 30 ± 1 kcal/mol

reactant: C=C(N)C(=C)F.CC1=NCS1
product: CC12CC(F)=C(N)CN1CS2
barrier: 32 ± 1 kcal/mol

---

reactant: [O-]/C(F)=C\c1ccc(Cl)cc1
product: F.[O-]C#Cc1ccc(Cl)cc1
barrier: 35 ± 1 kcal/mol

---

reactant: C#CC(O)C(=O)BC
product: C/[B-](C#[O+])=C\C=C/O
barrier: 46 ± 1 kcal/mol

reactant: C#CC(O)C(=O)BC
product: CB1C=CC(O)C1=O
barrier: 55 ± 1 kcal/mol

reactant: C#CC(O)C(=O)BC
product: C#C/C(O)=C(\O)BC
barrier: 64 ± 1 kcal/mol

---

reactant: C/C(=C\N)C(C)(O)N(N)C=N
product: CC(=O)/C(C)=C/N.N/C=N\N
barrier: 39 ± 1 kcal/mol

reactant: C/C(=C\N)C(C)(O)N(N)C=N
product: C=C(O)/C(C)=C/N.N/C=N\N
barrier: 59 ± 1 kcal/mol

reactant: C/C(=C\N)C(C)(O)N(N)C=N
product: C.C/C(=C\N)C(=O)N(N)C=N
barrier: 83 ± 1 kcal/mol

---

reactant: O=C1CCC(O)(Cl)O1
product: Cl.O=C1CCC(=O)O1
barrier: 26 ± 1 kcal/mol

reactant: O=C1CCC(O)(Cl)O1
product: O=C(O)CCC(=O)Cl
barrier: 50 ± 1 kcal/mol